Computed reactions, easiest found (gas phase, electronic energies; products apart, ions in contact; closed-shell steps only)

reaction, barrier, reaction energy (kcal/mol)
CC(C)(C)C1CN1O -> C/C(=N/O)C(C)(C)C | 62.2 ± 2.1 | -21.8 ± 0.6
CC(C)(C)C1CN1O -> CC(C)(C)C1C=N1.O | 71.2 ± 0.6 | -10.6 ± 0.6
CC(C)(C)C1CN1O -> CC(C)(C)C1=[NH+]C1.[OH-] | 82.8 ± 0.8 | 51.9 ± 0.6
CC(C)(C)C1CN1O -> CC(C)(C)N1CC1O | 100.5 ± 0.6 | -27.9 ± 0.6
CC(C=O)C(C)(C)CC(O)=S -> CC(C=O)C(C)(C)CC(=O)S | 29.5 ± 0.8 | -3.1 ± 0.8
CC(C=O)C(C)(C)CC(O)=S -> C/C(=C/O)C(C)(C)CC(O)=S | 74.1 ± 0.8 | 8.1 ± 0.8
CC(C=O)C(C)(C)CC(O)=S -> CC(C=O)C(C)(C)C.O=C=S | 81.1 ± 0.8 | -10.0 ± 0.8
CC(C=O)C(C)(C)CC(O)=S -> C=CC(C)(C)CC(O)=S.C=O | 85.7 ± 0.8 | 30.2 ± 0.8
CC(C=O)C(C)(C)CC(O)=S -> CC1(C)CC(=S)CC1C=O.O | 89.0 ± 0.8 | 6.7 ± 0.8
CN/C=C\C(Br)C#N -> C/[NH+]=C/C=C/C#N.[Br-] | 8.1 ± 0.6 | 2.8 ± 0.6
CN/C=C\C(Br)C#N -> C#N.C/N=C/C=C\Br | 54.0 ± 0.6 | 23.9 ± 0.6
CN/C=C\C(Br)C#N -> C/N=C/CC(Br)C#N | 65.1 ± 0.6 | -2.4 ± 0.6
CN/C=C\C(Br)C#N -> CN1C=CC(Br)C1=N | 66.5 ± 0.6 | -10.0 ± 0.6
C=C=C(C)C(F)(CC)SCBr -> C=C/C(C)=C(\F)CC.S=CBr | 40.9 ± 0.8 | 8.8 ± 0.8
C=C=C(C)C(F)(CC)SCBr -> C=C=C(C)/C(=C\C)SCBr.F | 59.8 ± 0.8 | 11.8 ± 0.8
C=C=C(C)C(F)(CC)SCBr -> C=C=C(C)/C(F)=C/C.SCBr | 59.8 ± 2.1 | 22.4 ± 0.8
C=C=C(C)C(F)(CC)SCBr -> CCC1(F)SCC(CBr)=C1C | 66.4 ± 2.1 | -37.5 ± 0.8
C=C=C(C)C(F)(CC)SCBr -> C/C=C(\F)SCBr.CC#CC | 66.7 ± 0.8 | 23.6 ± 0.8
CC(S)N(N)CSC=O -> CC([S-])[NH+](N)CSC=O | 33.9 ± 0.6 | 18.1 ± 0.6
CC(S)N(N)CSC=O -> CC(S)N(CS)NC=O | 37.5 ± 0.7 | -3.6 ± 0.6
CC(S)N(N)CSC=O -> C[C@@H](S)N1CS[C@@H](O)N1 | 43.4 ± 0.7 | 0.6 ± 0.6
C=C(N(C)C)N1CC1 -> CN(C)C1=NCCC1 | 48.2 ± 2.1 | -41.5 ± 0.6
C=C(N(C)C)N1CC1 -> C=C=NCCN(C)C | 56.2 ± 0.6 | -3.2 ± 0.6
C=C(N(C)C)N1CC1 -> C=C(/N=C\C)N(C)C | 56.7 ± 2.1 | -17.1 ± 0.6
C=C(N(C)C)N1CC1 -> C=CNC(=C)N(C)C | 58.6 ± 0.6 | -16.3 ± 0.6